Loss of ethylene, calculated (gas phase, electronic energies; closed-shell steps only)

barrier in kcal/mol
- C#C[C@]1(CC)S[C@]1(C)F → C=C.C=C=C1SC1(C)F: 64.3 ± 0.7
- CCOC1(C)CO1 → C=C.CC1(O)CO1: 68.6 ± 0.3
- C#C[C@H](CC)C[Si@H](CC)OC → C=C.C=C=CC[SiH](CC)OC: 60.2 ± 0.8
- CCS/N=C(\Cl)CO → C=C.OCC(Cl)N=S: 62.5 ± 0.6
- C=CC1C=CNC=C1 → C=C.c1ccncc1: 63.5 ± 0.6
- C=C(OCC)SS → C=C.CC(=O)SS: 43.3 ± 0.5
- CCN(C#C[SiH3])NPCO → C=C.OCPNN=C=C[SiH3]: 49.4 ± 0.7
- CCC/N=C(\C)C(C)N → C=C.C=N[C@H](C)[C@@H](C)N: 61.0 ± 0.6
- CCCC(Cl)(CF)CSC → C=C.CSCC(C)(Cl)CF: 95.4 ± 2.1
- C/C=C(/CC)C(F)=S → C=C.CC=C=C(F)S: 69.7 ± 0.6